Calculated relative energies of isomers, kcal/mol (electronic energies, gas phase; best shapes found; ±0.6 kcal/mol)

C[C@@H]1[SiH2]O[C@@H](C)[C@@H](C)P1  0.0
C[C@@H]1O[C@](C)([SiH3])P[C@@H]1C  40.8
C/C([SiH3])=P\[C@H](C)[C@H](C)O  48.3
C=C([SiH3])P[C@H](C)[C@H](C)O  50.3
C=C[C@@H](C)P[C@](C)(O)[SiH3]  57.1
C[C@@H]1[OH+][C@](C)([SiH2-])P[C@@H]1C  101.1

NCCOC(O)C(=O)O  0.0
N[C@@H]1CO[C@H](O)C1(O)O  1.6
NCCOC1OC1(O)O  26.8
NCCOC(O)=C(O)O  29.1